Loss of hydrogen chloride: 5 computed examples (gas phase, electronic energies; products apart; closed-shell steps only; machine-learned potential, ±0.02 eV)

(barrier, reaction energy; eV)
C[C@H]1CC[C@H](Cl)CO1 → CC1CC=CCO1.Cl: 2.88, 0.90
C[C@]1(Cl)C[C@H](O)N1 → CC1=CC(O)N1.Cl: 1.49, 1.18
O=CC(/C=C/Cl)CCl → C=C(C=O)/C=C/Cl.Cl: 2.60, 0.45
CC(CCCCl)NO → C=CCC(C)NO.Cl: 2.76, 0.84
NC(N)(O)OC(=O)C(O)Cl → Cl.NC(N)(O)OC(=O)C=O: 2.08, 0.63